Calculated reaction energies (electronic energies, gas phase; products apart; from a machine-learned potential, ±2 kJ/mol)

NC(=S)NN1CC1F
- N/C(S)=N\N1CC1F: ΔE = 28 kJ/mol  ([1,3] hydrogen shift)
- N=C(S)NN1CC1F: ΔE = 66 kJ/mol  ([1,3] hydrogen shift)
- FC1C=N1.N=C(N)S: ΔE = 64 kJ/mol
- N=C([S-])[NH2+]N1CC1F: ΔE = 120 kJ/mol  ([1,3] hydrogen shift)
- CC(F)/N=N/C(N)=S: ΔE = -56 kJ/mol
- N=C(N)SC/N=C/F: ΔE = -122 kJ/mol
- FC1=NC1.N=C(N)S: ΔE = 83 kJ/mol
- C=NC(F)SC(=N)N: ΔE = -92 kJ/mol
- NC1=NN(CCF)S1: ΔE = 34 kJ/mol


CBC1([SiH3])CSC1
- C=C([SiH3])CSBC: ΔE = -82 kJ/mol
- BC1([SiH2]C)CSC1: ΔE = 6 kJ/mol
- C=C(BC)CS[SiH3]: ΔE = -59 kJ/mol